Isomers, calculated energies in kJ/mol (gas phase, electronic energies; best shapes found; ±2 kJ/mol)

Cl/C=C/C1=NOCN1 < C=[NH+]C(/C=C/Cl)=N\[O-] < Cl/C=C/C1=N[OH+]C[N-]1
0, 142, 171